COC(=O)CC(N)=O with 6 partners: lowest calculated barriers found (gas phase, no zero-point energy; relative to separate molecules; closed-shell steps only; ±0.03 eV)

| partner | products | barrier (eV) | reaction energy (eV) |
|---|---|---|---|
| dimethylborane | COC(CC(N)=O)OB(C)C | 0.31 | -1.62 |
| trimethylphosphine | COC(O)(CC(N)=O)CP(C)C | 3.48 | +0.18 |
| methyl vinyl ether | COC(=O)C(CCC(N)=O)OC | 4.03 | -0.90 |
| cyclopentadiene | COC(=O)C[C@]1(N)O[C@@H]2C=C[C@H]1C2 | 1.56 | +0.38 |
| formic acid | COC(=O)CC(N)(O)OC=O | 0.38 | +0.13 |
| hydrogen chloride | COC(=O)CC(N)(O)Cl | 0.46 | +0.10 |